Calculated barriers (gas phase, electronic energies; relative to separate molecules; closed-shell steps only; from a machine-learned potential)

Start: C1=C[SiH2]1.C=C=C(Cl)CO
→ C=C(/C(Cl)=C/O)C1C[SiH2]1: Ea = 23.0 ± 0.7 kcal/mol  (addition)
→ OC/C(Cl)=C\C[SiH]1C=C1: Ea = 35.5 ± 2.1 kcal/mol  (addition)
→ OC/C(Cl)=C/C[SiH]1C=C1: Ea = 37.9 ± 2.1 kcal/mol  (addition)

Start: CC(C)(C)CF.O=C=CC(F)=S
→ CC(C)(CF)CS/C(F)=C\C=O: Ea = 58.7 ± 0.8 kcal/mol  (addition)
→ CC(C)(CF)CC(C=O)C(F)=S: Ea = 64.8 ± 2.2 kcal/mol  (addition)
→ CC(C)(CF)CC(=O)CC(F)=S: Ea = 65.7 ± 0.8 kcal/mol  (addition)
→ CC(C)(CF)C/C(O)=C\C(F)=S: Ea = 74.7 ± 0.9 kcal/mol  (addition)

Start: CC1=C(C)[C@@H]2[C@H](C=S)[C@]2(S)O1
→ CC(=O)/C(C)=C\C(S)=C/C=S: Ea = 27.7 ± 2.2 kcal/mol
→ CC1=C[C@](S)(C=C=S)O[C@H]1C: Ea = 35.5 ± 0.8 kcal/mol
→ C/C(O)=C(\C)[C@H]1C(=S)[C@H]1C=S: Ea = 46.0 ± 0.8 kcal/mol

Start: N[C@@]12O[C@@H](C=C1SC=S)[C@H]2O
→ NC1=C(SC=S)[C@@H]2O[C@@H]2[C@H]1O: Ea = 21.1 ± 0.8 kcal/mol  ([1,3] shift of a group)
→ N[C@@]1(C=O)OC=C[C@H]1SC=S: Ea = 38.6 ± 0.8 kcal/mol

Start: CC(C)(C)[O+]1CC1CN=C=S
→ CC(C)(C)OCC1CN1C#[S+]: Ea = 19.0 ± 0.8 kcal/mol
→ CC(C)(C)OC1CN(C#[S+])C1: Ea = 33.7 ± 0.8 kcal/mol  ([1,4] shift of a group)
→ CC(C)(C)/[O+]=C/CCN=C=S: Ea = 36.9 ± 0.8 kcal/mol
→ C/[O+]=C(\CN=C=S)C(C)(C)C: Ea = 53.2 ± 0.8 kcal/mol

Start: CO[C@@H](F)[C@H]1C[C@@H](O)C1
→ COC=C1CC(O)C1.F: Ea = 56.1 ± 0.6 kcal/mol  (loss of hydrogen fluoride)
→ C=CC(F)OC.C=CO: Ea = 69.9 ± 2.1 kcal/mol  (retro-[2+2] cycloaddition)
→ CO[C@@H](F)[C@@H]1C=CC1.O: Ea = 75.2 ± 0.6 kcal/mol  (loss of water)
→ CO[C@@H](F)[C@@H](C)CC=O: Ea = 77.1 ± 0.6 kcal/mol
→ CO[C@@H](F)[C@H](C)CC=O: Ea = 77.2 ± 0.6 kcal/mol
→ CF.O=C[C@H]1C[C@@H](O)C1: Ea = 81.8 ± 0.7 kcal/mol  (loss of fluoromethane)
→ CO[C@H]1C[C@@H](O)C[C@@H]1F: Ea = 103.1 ± 0.7 kcal/mol

Start: C/N=C(/Cl)C(C)C
→ C=NC(Cl)=C(C)C.[H][H]: Ea = 70.4 ± 0.5 kcal/mol  (loss of hydrogen)
→ C.C=N/C(Cl)=C/C: Ea = 81.0 ± 0.5 kcal/mol  (loss of methane)
→ C=NC(Cl)C(C)C: Ea = 81.5 ± 0.5 kcal/mol  ([1,3] hydrogen shift)
→ C.C=N/C(Cl)=C\C: Ea = 88.5 ± 0.6 kcal/mol  (loss of methane)

Start: CON(CN)C/C(O)=C\Br
→ C=C(O)CBr.CO/N=C/N: Ea = 55.2 ± 0.7 kcal/mol
→ CON(CN)CC(=O)CBr: Ea = 60.1 ± 0.7 kcal/mol  ([1,3] hydrogen shift)
→ CO.NC/N=C\C(O)=C/Br: Ea = 63.7 ± 0.7 kcal/mol  (loss of methanol)